Computed reactions, easiest found (gas phase, no zero-point energy; products apart; from a machine-learned potential, ±0.02 eV)

reaction, reaction energy, barrier (eV)
C[C@H]1SC(=O)[C@H]1O >> C/C=C\O.O=C=S  -0.05  1.89
C[C@H]1SC(=O)[C@H]1O >> CC(S)C=O.[C-]#[O+]  0.33  1.98
C[C@H]1SC(=O)[C@H]1O >> C[C@H]1S[C@H]1O.[C-]#[O+]  0.62  2.42
C[C@H]1SC(=O)[C@H]1O >> CC=S.O=C=CO  2.36  2.56
C[C@H]1SC(=O)[C@H]1O >> CC(S)C(O)=C=O  1.08  2.73
C[C@H]1SC(=O)[C@H]1O >> CCSC(=O)C=O  0.19  3.75